[R]C#N with methanethiol (addition): calculated barriers for 10 substituents R (gas phase, no zero-point energy; relative to separate molecules; closed-shell steps only; lowest routes found)

R = methyl: CC#N.CS → C[C]NSC

| R | barrier (eV) | reaction energy (eV) |
|---|---|---|
| methyl | 2.71 ± 0.02 | 1.93 ± 0.02 |
| 4-methoxyphenyl | 2.50 ± 0.04 | 1.86 ± 0.04 |
| fluoromethyl | 2.63 ± 0.02 | 1.45 ± 0.02 |
| dimethylphosphino | 2.51 ± 0.02 | 1.86 ± 0.02 |
| aminomethyl | 2.49 ± 0.02 | 1.85 ± 0.02 |
| cyanomethyl | 2.63 ± 0.02 | 1.55 ± 0.02 |
| methoxycarbonyl | 2.59 ± 0.02 | 1.30 ± 0.02 |
| cyclobutyl | 2.61 ± 0.03 | 1.91 ± 0.02 |
| 4-fluorophenyl | 2.53 ± 0.03 | 1.80 ± 0.03 |
| amino | 2.08 ± 0.02 | 0.71 ± 0.02 |